[1,3] hydrogen shift, calculated barrier and reaction energy (electronic energies, gas phase; closed-shell steps only; from a machine-learned potential)

barrier, reaction energy in kJ/mol
- N#C/C=C/PC(=O)N=S → N#C/C=C/P=C(\[O-])[NH+]=S: 107 ± 9, -39 ± 9
- CC/C(CP)=N\C(=O)S → CC/C(CP)=[NH+]\C(=O)[S-]: 111 ± 3, 33 ± 3
- C[SiH2]C1=C(N)CCCC1 → C[SiH2]C1CCCCC1=N: 252 ± 3, 10 ± 3
- O=C(CCl)[C@]12C[C@H]1C2 → O/C(=C/Cl)[C@]12C[C@H]1C2: 262 ± 2, 61 ± 2
- C=C(O)C(Cl)N(C)C#N → CC(=O)C(Cl)N(C)C#N: 264 ± 3, -39 ± 3
- CC[N+](C)(C)CC(N)=O → CC[N+](C)(C)/C=C(/N)O: 279 ± 3, 84 ± 3